Partners for Clc1ccccn1: lowest calculated barriers found (electronic energies, gas phase; relative to separate molecules; closed-shell steps only; ±0.7 kcal/mol)

- hydrogen bromide → ClC1=CC=CC(Br)N1 (barrier 9.3 kcal/mol, reaction energy 5.0 kcal/mol)
- hydrogen chloride → ClC1=CC=CC(Cl)N1 (barrier 16.1 kcal/mol, reaction energy 8.8 kcal/mol)
- formic acid → O=COC1C=CC=C(Cl)N1 (barrier 18.2 kcal/mol, reaction energy 10.1 kcal/mol)
- formonitrile oxide → ClC1=NC=C[C@H]2ON=C[C@@H]12 (barrier 19.1 kcal/mol, reaction energy -14.0 kcal/mol)
- cyclopentadiene → ClC1=N[C@H]2C=C[C@@H]1[C@@H]1C=CC[C@@H]12 (barrier 25.3 kcal/mol, reaction energy -5.6 kcal/mol)
- vinyl alcohol → O=CCC1C=CC=C(Cl)N1 (barrier 27.8 kcal/mol, reaction energy 1.2 kcal/mol)
- 2-methoxybutadiene → C=C[C@]1(OC)C[C@H]2C=C[C@@H]1N=C2Cl (barrier 34.9 kcal/mol, reaction energy 2.3 kcal/mol)
- furan → ClC1=N[C@H]2C=C[C@@H]1[C@H]1C=CO[C@H]12 (barrier 35.0 kcal/mol, reaction energy 7.5 kcal/mol)
- imidazole → Cl[C@]12C=C[C@H](C=N1)[C@H]1N=CN[C@H]12 (barrier 36.3 kcal/mol, reaction energy 11.5 kcal/mol)
- methanethiol → CSC1C=CC=C(Cl)N1 (barrier 38.2 kcal/mol, reaction energy 6.3 kcal/mol)
- hydrazine → NNC1(Cl)C=CCC=N1 (barrier 41.0 kcal/mol, reaction energy 5.4 kcal/mol)
- methylamine → CNC1C=CCC(Cl)=N1 (barrier 42.9 kcal/mol, reaction energy 8.0 kcal/mol)